Computed reactions and barriers (electronic energies, gas phase; reactants and products apart; machine-learned potential)

reactant: C[N+](=[CH2:3])[O-:4].O=C(O)C[N:1]=[C:2]=O
product: CN1[CH2:3][N:1](CC(=O)O)[C:2](=O)[O:4]1
bonds: formed N1–C3, C2–O4
barrier: 15 ± 1 kcal/mol
reaction energy: -32 ± 1 kcal/mol

reactant: C=[N+:3](C)[O-:4].O=C(O)C[N:1]=[C:2]=O
product: O=[C:2]=[O:4].[CH2-]/[N+:3](C)=[N:1]\CC(=O)O
bonds: broken N1–C2, N3–O4; formed N1–N3, C2–O4
barrier: 43 ± 1 kcal/mol
reaction energy: -26 ± 1 kcal/mol

reactant: O=C=NCC[NH2:1].[O+](=[O:2])[O-:3]
product: O=C=NCC[NH:1][O:2]O[OH:3]
bonds: broken N1–H4; formed N1–O2, H4–O3
barrier: 22 ± 2 kcal/mol
reaction energy: -17 ± 1 kcal/mol

reactant: NC[CH2:1]N=C=O.[O+](=[O:2])[O-:3]
product: NC[CH:1](N=C=O)[O:2]O[OH:3]
bonds: broken C1–H4; formed C1–O2, H4–O3
barrier: 23 ± 2 kcal/mol
reaction energy: -49 ± 1 kcal/mol